Computed reactions, easiest found (gas phase, electronic energies; products apart, ions in contact; ±0.018 eV)

**NCC(Cl)NN**

| product | barrier (eV) | reaction energy (eV) | kind |
|---|---|---|---|
| Cl.NC/C=N/N | 0.85 | +0.60 | loss of hydrogen chloride |
| NC/C=[NH+]/N.[Cl-] | 0.85 | +0.45 | dissociation |